Calculated reaction path (gas phase, no zero-point energy; ±0.6 kcal/mol)

NOCC1CNCO1 → C=NCC(O)CON

Reactant (Å):
N 0.147 -3.176 -0.652
O -0.235 -2.064 0.168
C 0.655 -0.993 -0.096
C 0.195 0.170 0.754
C -1.114 0.808 0.252
N -0.684 2.004 -0.478
C 0.486 2.397 0.261
O 1.175 1.201 0.640
H -0.726 -3.465 -1.081
H 0.379 -3.905 0.017
H 1.679 -1.268 0.159
H 0.623 -0.724 -1.157
H 0.113 -0.149 1.796
H -1.744 1.111 1.088
H -1.681 0.135 -0.385
H -0.397 1.732 -1.410
H 0.179 2.936 1.160
H 1.160 3.009 -0.332

Transition state (Å), 60.0 kcal/mol above it:
N -0.096 -3.266 -0.652
O -0.279 -2.063 0.110
C 0.806 -1.183 -0.163
C 0.656 0.067 0.702
C -0.800 0.709 0.319
N -0.401 1.905 -0.383
C -0.362 3.065 0.135
O 1.622 0.960 0.495
H -1.037 -3.494 -0.955
H 0.142 -3.968 0.044
H 1.757 -1.659 0.081
H 0.819 -0.917 -1.226
H 0.538 -0.274 1.750
H -1.378 0.998 1.192
H -1.379 0.066 -0.339
H 0.298 1.716 -1.102
H -0.910 3.253 1.045
H 0.213 3.841 -0.344

Product (Å), at 6.7 kcal/mol:
N -0.473 -3.257 0.232
O -0.346 -1.861 0.528
C 0.742 -1.354 -0.227
C 0.865 0.117 0.099
C -0.361 0.907 -0.334
N -0.090 2.319 -0.117
C -0.978 3.002 0.473
O 2.012 0.578 -0.589
H -1.436 -3.354 -0.073
H -0.426 -3.705 1.142
H 1.667 -1.868 0.040
H 0.564 -1.488 -1.296
H 0.995 0.235 1.181
H -1.251 0.559 0.197
H -0.498 0.755 -1.407
H 1.948 1.538 -0.601
H -1.927 2.579 0.807
H -0.798 4.056 0.656

Changing bonds at start, saddle and product (Å; atoms numbered as listed): N6-H16 1.01, 1.02, 2.23; C7-O8 1.43, 2.92, 3.99; O8-H16 2.64, 2.21, 0.96


CC[C@H](S)[C@H]1C[C@@H]1N → CC/C(S)=C/CCN

Reactant (Å):
C -0.816 -0.827 1.856
C -1.306 0.506 1.305
C -0.300 1.183 0.377
S -0.872 2.850 -0.106
C 0.042 0.344 -0.823
C 1.272 0.645 -1.626
C 1.218 -0.589 -0.778
N 1.081 -1.844 -1.467
H -1.541 -1.241 2.554
H 0.129 -0.707 2.388
H -0.663 -1.555 1.060
H -2.238 0.359 0.754
H -1.535 1.188 2.125
H 0.618 1.395 0.933
H -1.887 2.431 -0.874
H -0.809 -0.028 -1.382
H 1.217 0.501 -2.694
H 1.888 1.468 -1.295
H 1.803 -0.564 0.137
H 0.688 -2.548 -0.857
H 1.981 -2.182 -1.779

Transition state (Å), 64.3 kcal/mol above it:
C -1.646 -0.767 1.720
C -1.582 0.654 1.176
C -0.579 0.821 0.049
S -0.191 2.576 -0.291
C -0.609 -0.039 -1.085
C 0.740 -0.083 -1.692
C 1.615 -0.472 -0.459
N 2.939 -0.748 -0.716
H -2.344 -0.828 2.554
H -0.666 -1.083 2.080
H -1.970 -1.478 0.964
H -2.567 0.972 0.826
H -1.308 1.341 1.977
H 0.626 0.522 0.385
H -1.291 2.839 -1.008
H -1.196 -0.947 -1.058
H 0.857 -0.842 -2.466
H 1.070 0.880 -2.084
H 1.147 -1.245 0.155
H 3.463 -1.248 -0.021
H 3.465 -0.040 -1.200

Product (Å), at -7.2 kcal/mol:
C -2.701 -0.594 1.169
C -2.130 0.778 0.850
C -0.861 0.768 0.040
S -0.164 2.359 -0.315
C -0.236 -0.333 -0.391
C 1.044 -0.351 -1.167
C 2.257 -0.552 -0.265
N 3.473 -0.603 -1.074
H -3.619 -0.490 1.744
H -2.002 -1.185 1.759
H -2.933 -1.149 0.262
H -2.875 1.366 0.306
H -1.937 1.322 1.778
H 2.266 0.237 0.497
H -1.215 3.068 0.108
H -0.664 -1.291 -0.126
H 1.029 -1.155 -1.903
H 1.165 0.584 -1.720
H 2.162 -1.505 0.258
H 4.279 -0.786 -0.491
H 3.634 0.295 -1.513

Bond lengths, start to saddle to product (Å; atoms in order): C3-H14 1.09, 1.29, 3.20; C5-C7 1.50, 2.35, 2.51; C7-H14 2.69, 1.64, 1.10


CCN1C=C(S)N(N)C1 → CCN1C=C([S-])[NH+](N)C1 ([1,3] hydrogen shift)

Reactant (Å):
C -2.375 -0.325 -1.383
C -0.955 -0.770 -1.092
N -0.627 -0.619 0.329
C -0.613 0.723 0.790
C 0.623 1.125 1.125
S 1.099 2.716 1.650
N 1.579 0.079 0.939
N 2.475 0.414 -0.122
C 0.700 -1.099 0.728
H -2.621 -0.511 -2.427
H -2.501 0.740 -1.198
H -3.077 -0.870 -0.755
H -0.844 -1.827 -1.337
H -0.253 -0.205 -1.723
H -1.523 1.292 0.873
H 1.833 2.310 2.693
H 3.280 -0.192 -0.044
H 2.035 0.257 -1.026
H 1.134 -1.771 -0.009
H 0.606 -1.605 1.688

Transition state (Å), 36.5 kcal/mol above it:
C -2.228 -0.559 -1.478
C -0.801 -0.835 -1.047
N -0.605 -0.479 0.361
C -0.732 0.908 0.694
C 0.429 1.433 1.121
S 1.173 2.633 2.113
N 1.485 0.395 0.976
N 2.285 0.661 -0.186
C 0.675 -0.853 0.950
H -2.380 -0.889 -2.505
H -2.453 0.504 -1.433
H -2.926 -1.089 -0.832
H -0.585 -1.899 -1.146
H -0.113 -0.290 -1.710
H -1.698 1.381 0.700
H 1.983 1.131 1.932
H 3.043 -0.010 -0.183
H 1.715 0.503 -1.010
H 1.182 -1.637 0.393
H 0.523 -1.147 1.987

Product (Å), at 9.2 kcal/mol:
C -2.114 -0.867 -1.467
C -0.683 -0.990 -0.984
N -0.565 -0.613 0.432
C -0.818 0.774 0.695
C 0.266 1.499 1.046
S 0.719 3.072 1.446
N 1.420 0.500 1.012
N 2.347 0.727 -0.070
C 0.739 -0.838 0.995
H -2.194 -1.234 -2.489
H -2.444 0.169 -1.456
H -2.777 -1.450 -0.831
H -0.353 -2.027 -1.071
H -0.030 -0.373 -1.620
H -1.815 1.168 0.602
H 1.956 0.637 1.865
H 1.775 0.661 -0.910
H 2.549 1.728 0.024
H 1.339 -1.549 0.434
H 0.656 -1.131 2.040

Changing bonds at start, saddle and product (Å; atoms numbered as listed): S6-H16 1.34, 1.72, 2.76; N7-H16 2.85, 1.30, 1.02